Calculated relative energies of isomers, kcal/mol (gas phase, no zero-point energy; best shapes found; machine-learned potential, ±0.6 kcal/mol)

isomer,energy
CC#CCOCC(=O)OC,0.0
COC1COC=C=C(C)O1,25.0
COC1(O)COC=C=C1C,28.4
CC#CCO/C=C(/O)OC,32.3

---

isomer,energy
CS(=O)COCC=O,0.0
CS(=O)CO/C=C\O,2.0
CS(=O)CO/C=C/O,12.6
[CH2-][S+](O)COCC=O,28.7
C[S+](O)[CH-]OCC=O,29.7
C[S+]1[CH-]OCC(O)O1,37.4